Calculated reactions, lowest barriers found (gas phase, no zero-point energy; products in contact; closed-shell steps only; machine-learned potential)

Reactions of C=C(C)C[OH2+]
* C=C(C)C=[OH+].[H][H], barrier 65.1 ± 0.2 kcal/mol; ΔE = 19.9 ± 0.2 kcal/mol  (loss of hydrogen)
Reactions of [OH2+]COC(F)(F)F
* C=[OH+].F.O=C(F)F, barrier 16.1 ± 0.5 kcal/mol; ΔE = 1.8 ± 0.5 kcal/mol
* C=[OH+].OC(F)(F)F, barrier 27.6 ± 0.5 kcal/mol; ΔE = 3.1 ± 0.5 kcal/mol
* FC[O+]=C(F)F.O, barrier 46.7 ± 0.5 kcal/mol; ΔE = 9.0 ± 0.5 kcal/mol  (loss of water)
* O/C=[O+]/C(F)(F)F.[H][H], barrier 71.2 ± 0.5 kcal/mol; ΔE = 18.3 ± 0.5 kcal/mol  (loss of hydrogen)
Reactions of [OH2+]CC(F)F
* CC([OH2+])(F)F, barrier 36.9 ± 0.4 kcal/mol; ΔE = -8.0 ± 0.4 kcal/mol
* F[CH+]CF.O, barrier 52.4 ± 0.4 kcal/mol; ΔE = 37.1 ± 0.4 kcal/mol  (loss of water)
* [H][H].[OH+]=CC(F)F, barrier 71.9 ± 0.4 kcal/mol; ΔE = 38.7 ± 0.4 kcal/mol  (loss of hydrogen)
* F.[OH2+]/C=C\F, barrier 76.8 ± 0.3 kcal/mol; ΔE = 10.5 ± 0.4 kcal/mol  (loss of hydrogen fluoride)